Computed barriers and reaction energies (gas phase, no zero-point energy; relative to separate molecules; machine-learned potential, ±4 kJ/mol)

C[N:1]1[C@H]2[C@@H]1[BH:2]2.S=C(C1CN1)[OH:3] → C[NH+:1]1C2C1[BH-:2]2[O:3]C(=S)C1CN1 (addition): broken O3-H4; formed N1-H4, B2-O3; barrier -26 kJ/mol, energy change -185 kJ/mol

C[NH:1][C@:2]1(/C=C\O)[C@@H]2C[C@@:3]21C → C/[N:1]=[C:2](\C=C/O)[C@@H]1C[C@H:3]1C (rearrangement): broken N1-H4, C2-C3; formed C3-H4; barrier 160 kJ/mol, energy change -119 kJ/mol

F[c:2]1cc[c:1](-c2ccccn2)cc1.O[CH:4]=[CH2:3] → O[C@@H:4]1[C@:2]2(F)C=C[C@@:1](c3ccccn3)(C=C2)[CH2:3]1 ([4+2] cycloaddition): formed C1-C3, C2-C4; barrier 155 kJ/mol, energy change 15 kJ/mol

C(=[CH2:3])[OH:4].Fc1cc[c:1](-c2ccccn2)[cH:2]c1 → FC1=C[C@H:2]([CH2:3]C=[O:4])[C@@H:1](c2ccccn2)C=C1 (addition): broken O4-H5; formed C1-H5, C2-C3; barrier 200 kJ/mol, energy change 18 kJ/mol

C(=[CH2:3])[OH:4].Fc1ccc(-c2ccc[cH:1][n:2]2)cc1 → Fc1ccc(C2=CC=C[CH2:1][N:2]2[CH2:3]C=[O:4])cc1 (addition): broken O4-H5; formed C1-H5, N2-C3; barrier 238 kJ/mol, energy change 41 kJ/mol

CO[C@]1(C)[NH:1][C@:2]1(C(=S)Cl)[OH:3] → COC(C)([NH2:1])[C:2](C(=S)Cl)=[O:3] (rearrangement): broken N1-C2, O3-H4; formed N1-H4; barrier 180 kJ/mol, energy change -67 kJ/mol